Addition: 15 computed examples (gas phase, no zero-point energy; relative to separate molecules; closed-shell steps only; ±0.8 kcal/mol)

barrier, reaction energy in kcal/mol
C=C(O)/C=C/C.C=NCF → C=C(O)C(CC)C/N=C\F: 31.4, -27.7
CPC1=C(C)C1.O=C(F)C1CC1 → C/P=C1/C[C@]1(C)O[C@@H](F)C1CC1: 37.7, -4.7
C=CC(C)F.CC1=C(S)CS1 → C[C@H](F)[C@@H](C)[C@]1(C)SCC1=S: 18.8, -28.0
C=CCC.O=CCB(O)S → CCC(C)OB(S)CC=O: 46.2, -18.2
NCCCCBr.O=CC=C=S → NCCC(CBr)O/C=C\C=S: 51.4, -10.7
NCCCCBr.O=CC=C=S → [NH3+]CCCC(Br)/C([S-])=C/C=O: 36.8, -17.8
CC(S)(Cl)CS.NC=C=CP → CC(Cl)(CS)S/C(=C\N)CP: 43.5, -41.0
C/N=C/C(O)S.CC1N=C(N)S1 → C=N[C@H]([C@@H](O)S)[C@]1(N)N[C@@H](C)S1: 41.0, -3.0
CC(F)(F)C#N.CP/C=C(/C)S → CPC(C(=N)C(C)(F)F)C(C)=S: 22.6, -17.3
CNC(O)C=S.CNCSO → CNCSO[C@H](S)[C@H](O)NC: 37.0, -15.7
C/C=C(/S)OC.FC#CS → CCC(S)(OC)C(F)=C=S: 14.9, -45.6
C#CPC.CCC#CNC → C=C(PC)C(=C=NC)CC: 26.5, -52.6
C#COC=S.C=CC(O)CCl → C=CC(CCl)OC(=C)OC=S: 43.2, -42.9
C=C(CS)NN.CC/C=C/PC → C=C(CS)NNC(CCC)PC: 56.0, -17.8
CC(F)(F)C#N.CP/C=C(/C)S → CPC(/N=C/C(C)(F)F)C(C)=S: 33.4, -10.3